Computed reactions, easiest found (electronic energies, gas phase; relative to separate molecules; from a machine-learned potential)

reactant: CC(O)=C=C1NC1S
product: CC(O)=C=C([NH-])C=[SH+]
barrier: 28.8 ± 2.1 kcal/mol
reaction energy: 19.6 ± 2.1 kcal/mol

reactant: CC(O)=C=C1NC1S
product: CC(O)=C=C(N)C=S
barrier: 34.1 ± 0.6 kcal/mol
reaction energy: -31.9 ± 0.6 kcal/mol

reactant: CC(O)=C=C1NC1S
product: CC(O)C#CNC=S
barrier: 34.2 ± 0.6 kcal/mol
reaction energy: -23.6 ± 0.6 kcal/mol

reactant: CC(O)=C=C1NC1S
product: CC(=O)C#CC(N)S
barrier: 35.0 ± 0.6 kcal/mol
reaction energy: -28.0 ± 0.6 kcal/mol

reactant: CC(O)=C=C1NC1S
product: C/C(O)=C\C(=N)C=S
barrier: 45.1 ± 0.6 kcal/mol
reaction energy: -44.5 ± 0.6 kcal/mol

reactant: CC(O)=C=C1NC1S
product: C=C(O)C#CC(N)S
barrier: 51.3 ± 0.6 kcal/mol
reaction energy: -18.1 ± 0.6 kcal/mol

reactant: CC[C@@H](O)[Si@H]1COC[C@@H](O)O1
product: CC[C@@H](O)[Si@H](O)COCC=O
barrier: 52.1 ± 0.8 kcal/mol
reaction energy: 5.1 ± 0.8 kcal/mol

reactant: CC1=C([O-])C=[NH+]C1
product: C=C(C)C(=O)C=N
barrier: 23.3 ± 0.5 kcal/mol
reaction energy: -12.2 ± 0.5 kcal/mol

reactant: CC1=C([O-])C=[NH+]C1
product: CC1C=[NH+]C=C1[O-]
barrier: 27.7 ± 0.5 kcal/mol
reaction energy: -4.9 ± 0.5 kcal/mol

reactant: CC1=C([O-])C=[NH+]C1
product: C=C1CNC=C1O
barrier: 36.4 ± 0.6 kcal/mol
reaction energy: -9.2 ± 0.5 kcal/mol

reactant: CC1=C([O-])C=[NH+]C1
product: C=C1CNCC1=O
barrier: 66.0 ± 0.5 kcal/mol
reaction energy: -16.3 ± 0.5 kcal/mol

reactant: CC1=C([O-])C=[NH+]C1
product: CC1CN=CC1=O
barrier: 73.9 ± 2.1 kcal/mol
reaction energy: -26.6 ± 0.5 kcal/mol

reactant: ClC1ON2ON=C12.S=C[C@@]12C[C@@H]1S2
product: Cl[C@H]1ON2O[N-][C@@]12/[S+]=C\[C@@]12C[C@@H]1S2
barrier: 4.9 ± 2.2 kcal/mol
reaction energy: -0.5 ± 2.2 kcal/mol